Calculated reaction energies (gas phase, no zero-point energy; relative to separate molecules; products apart, ions in contact; closed-shell steps only; machine-learned potential)

C[S+](C)[CH2-:2].O=C[CH:1]1CO1>>C[S+](C)[CH3:2].[O-]/C=[C:1]1\CO1
broken C1–H3; formed H3–C2
reaction energy 34 ± 3 kJ/mol

C[S+](C)[CH2-:4].O=C[CH:1]1[CH2:2][O:3]1>>C[S+](C)[CH3:4].O=C/[CH:1]=[CH:2]/[O-:3]
broken C1–O3, C2–H5; formed H5–C4
reaction energy -170 ± 3 kJ/mol

C[C@H](O)[C:4]#C[C@@H:3](Br)[S:2][CH3:1]>>CC(O)[CH:4]=C=[CH:3]Br.[CH2:1]=[S:2]
broken C1–H5, S2–C3; formed C4–H5
reaction energy 106 ± 3 kJ/mol

C[C@@H](O)[C:3]#C[C@H:2](Br)[S:1]C>>CC(O)[C:3](=C=[CH:2]Br)[S:1]C
broken S1–C2; formed S1–C3
reaction energy -17 ± 3 kJ/mol

CS[C@@H](Br)[C:1]#C[C@@H:2](C)[OH:3]>>CSC(Br)[C:1](=C=[CH:2]C)[OH:3]
broken C2–O3; formed C1–O3
reaction energy -14 ± 3 kJ/mol

CS[C@@H:1](Br)C#C[C@@H:2](C)[OH:3]>>CS[C:1](Br)=C=C=[CH:2]C.[OH2:3]
broken C1–H4, C2–O3; formed O3–H4
reaction energy 63 ± 3 kJ/mol

CS[C@@H](Br)C#C[C@@H:1]([CH3:2])[OH:3]>>CSC(Br)C#C[CH:1]=[CH2:2].[OH2:3]
broken C1–O3, C2–H4; formed O3–H4
reaction energy 49 ± 3 kJ/mol

CS[C@@H](Br)C#[C:1][C@@H:2](C)[OH:3]>>CSC(Br)C#[CH:1].C[CH:2]=[O:3]
broken C1–C2, O3–H4; formed C1–H4
reaction energy 66 ± 3 kJ/mol

C[C:2](NNBr)=[CH2:1].C[CH2:3]C1=[N:4]CC1>>C[C:2](NNBr)([CH3:1])[N:4]1CC/C1=[CH:3]\C
broken C3–H5; formed C1–H5, C2–N4
reaction energy -70 ± 4 kJ/mol

C#CCS[CH:1](/N=C(/C)[NH2:2])[O:3]C>>C#CCS/[CH:1]=N/C(C)=[NH:2].C[OH:3]
broken C1–O3, N2–H4; formed O3–H4
reaction energy 74 ± 3 kJ/mol

C#CCSC(OC)/[N:1]=C(\N)[CH3:2]>>C#CCSC(OC)[NH:1]C(N)=[CH2:2]
broken C2–H3; formed N1–H3
reaction energy 44 ± 3 kJ/mol

CC[C:2](CCSC[CH3:3])=[CH2:1]>>CC[CH:2]1CCSC[CH2:3][CH2:1]1
broken C3–H4; formed C1–C3, C2–H4
reaction energy -64 ± 3 kJ/mol

CO[CH:1]1CCC[CH2:2][S:3]1>>CO[CH2:1]CCC[CH:2]=[S:3]
broken C1–S3, C2–H4; formed C1–H4
reaction energy 96 ± 2 kJ/mol

CO[CH:1]1CCC[CH2:2][S:3]1>>CO[C:1](CCC[CH3:2])=[S:3]
broken C1–H4, C2–S3; formed C2–H4
reaction energy 10 ± 2 kJ/mol

NCO[N:2]=C=[CH2:1].O[C@@H]1[C@@H](F)[CH:4]=[N:3]1>>NCO[N:2](C#[CH:1])[C@H:4]1[C@H](F)[C@@H](O)[NH:3]1
broken C1–H5; formed N2–C4, H5–N3
reaction energy -14 ± 4 kJ/mol

C=C=NOC[NH2:1].O[C@@H]1[C@@H](F)[CH:3]=[N:2]1>>C=C=NOC[NH:1][C@H:3]1[C@H](F)[C@@H](O)[NH:2]1
broken N1–H4; formed N1–C3, H4–N2
reaction energy -75 ± 4 kJ/mol

C[C:1]1=C[C:2]1=S.S=[C:3]=CC1CS1>>C[C:1](=C\[C:2]#[S+])/[C:3]([S-])=C/C1CS1
broken C1–C2; formed C1–C3
reaction energy -76 ± 9 kJ/mol

C(=[S:3])=[CH:4]C1CS1.C[C:1]1=[CH:2]C1=S>>C[C@@H:1]1C(=S)[C@H:2]1[S:3]C#[C:4][C@H]1CS1
broken C4–H5; formed C1–H5, C2–S3
reaction energy -41 ± 3 kJ/mol

C=C1[C@](C)(O)[Si@@:2]2(Cl)CN[C@@H:1]12>>C=C1C(C)(O)[Si-:2](Cl)C[NH+]=[CH:1]1
broken C1–Si2
reaction energy 19 ± 3 kJ/mol

Cn1nnc(=[CH2:1])c1=[C:2]=N.O[C:4](CP)=[O:3]>>Cn1nnc2c1[C:2](=N)[C:4](O)(CP)[O:3][CH2:1]2
formed C1–O3, C2–C4
reaction energy -178 ± 4 kJ/mol

C=c1nnn(C)[c:1]1=[C:2]=N.PCC(=[O:3])[OH:4]>>C=C1N=NN(C)[CH:1]1[C:2](=N)[O:3]C(CP)=[O:4]
broken O4–H5; formed C1–H5, C2–O3
reaction energy -105 ± 4 kJ/mol

Cn1nnc(=[CH2:1])c1=[C:2]=N.O=C(O)[CH2:3]P>>Cn1nnc([CH2:1][CH:3](P)C(=O)O)c1[CH:2]=N
broken C3–H4; formed C1–C3, C2–H4
reaction energy -247 ± 4 kJ/mol

C=c1nnn(C)c1=[C:1]=[NH:2].O=C(O)C[PH2:3]>>C=c1nnn(C)/c1=[C:1](/[NH2:2])[PH:3]CC(=O)O
broken P3–H4; formed C1–P3, N2–H4
reaction energy -165 ± 4 kJ/mol

O=[c:1]1[nH:2]cc(O)[o:3]1>>OC(C=[NH:2])=[O:3].[O+]#[C-:1]
broken C1–N2, C1–O3
reaction energy 30 ± 2 kJ/mol

O=[c:1]1[nH][cH:2]c(O)[o:3]1>>O=[C:1]1N[CH:2]1C(O)=[O:3]
broken C1–O3; formed C1–C2
reaction energy 85 ± 2 kJ/mol

Oc1c[nH:2]c(=[O:1])o1>>Oc1c[n:2]c([OH:1])o1
broken N2–H3; formed O1–H3
reaction energy 45 ± 2 kJ/mol

O=[c:1]1[nH:2][cH:3]c(O)[o:4]1>>O=[C:1]=[N:2][CH2:3]C(O)=[O:4]
broken C1–O4, N2–H5; formed C3–H5
reaction energy -56 ± 2 kJ/mol

O=c1[nH]c[c:1]([OH:2])[o:3]1>>O=C(NC=[C:1]=[O:2])[OH:3]
broken C1–O3, O2–H4; formed O3–H4
reaction energy 31 ± 2 kJ/mol

O=[c:1]1[nH:2]cc(O)[o:3]1>>O=[CH:1]/[N:2]=C\C(O)=[O:3]
broken C1–O3, N2–H4; formed C1–H4
reaction energy 34 ± 2 kJ/mol

CC(C)(C(=O)C(Cl)/[CH:2]=[N:1]/C)[OH:3]>>CC1(C)C(=O)[C@H](Cl)[C@@H:2]([NH:1]C)[O:3]1
broken O3–H4; formed N1–H4, C2–O3
reaction energy -26 ± 3 kJ/mol

CC(C)(O)C(=O)[CH:2](Cl)/C=[N:1]/C>>CC(C)(O)C(=O)/[C:2](Cl)=C\[NH:1]C
broken C2–H3; formed N1–H3
reaction energy -14 ± 3 kJ/mol

C/N=C/C(Cl)[C:1](C(C)(C)[OH:3])=[O:2]>>C/N=C/[C@H](Cl)[C@:1]1([OH:2])C(C)(C)[O:3]1
broken O3–H4; formed C1–O3, O2–H4
reaction energy 67 ± 3 kJ/mol

CC(C)(O)C(=O)[CH:2](/C=N/[CH3:1])[Cl:3]>>CC(C)(O)C(=O)/[CH:2]=C/N=[CH2:1].[ClH:3]
broken C1–H4, C2–Cl3; formed Cl3–H4
reaction energy 70 ± 3 kJ/mol

C/N=C/C(Cl)[C:1](=O)[C:2](C)(O)[CH3:3]>>C/N=C/C(Cl)[CH:1]=O.C[C:2](O)=[CH2:3]
broken C1–C2, C3–H4; formed C1–H4
reaction energy 121 ± 3 kJ/mol

C/N=C/C(Cl)[C:1](=O)[C:2](C)(C)[OH:3]>>C/N=C/C(Cl)[CH:1]=O.C[C:2](C)=[O:3]
broken C1–C2, O3–H4; formed C1–H4
reaction energy 75 ± 3 kJ/mol